Addition, calculated barrier and reaction energy (gas phase, electronic energies; relative to separate molecules; closed-shell steps only; ±0.8 kcal/mol)

barrier, reaction energy in kcal/mol
- CC(=O)/N=C\N.CC(N)OCN → C/C(O)=N/[C@@H](N)[C@H](N)O[C@@H](C)N: 52.2, -6.8
- C=CCC(N)=O.NC(F)C=C=O → CC(CC(N)=O)C(=O)/C=C(/N)F: 44.4, -34.1
- C=C1SSC1F.CCc1ncoc1C → C/C=C1\N=CO[C@@]1(C)C[C@H]1SS[C@H]1F: 34.0, -16.2
- O=C1[C@@H](O)[C@@H]1O.OCOC1NO1 → [O-]C1([NH+]2OC2OCO)C(O)C1O: 6.6, +1.7
- C=C(O)C(=O)Br.NOC(P)=C=S → NOC(=P)C(=S)CC(O)C(=O)Br: 23.9, -31.5
- CC(=O)C(O)O.NC1=NOC1=O → CC(OC1(O)ON=C1N)=C(O)O: 41.4, +5.3